Calculated reaction path (gas phase, no zero-point energy; from a machine-learned potential, ±0.7 kcal/mol)

CC1=C[C@H]2C[C@@H]1[C@@H]2[C@H](C)F → C[C@H](F)[C@@H]1[C@H]2CC=C[C@@]12C ([1,3] shift of a group)

Reactant (Å):
C 2.94 -0.00 -0.64
C 1.49 -0.35 -0.73
C 0.72 -0.65 -1.79
C -0.65 -0.88 -1.16
C -0.24 -1.73 0.07
C 0.51 -0.42 0.44
C -0.70 0.35 -0.20
C -1.93 0.68 0.61
C -1.67 1.77 1.62
F -2.44 -0.42 1.31
H 3.47 -0.72 -0.01
H 3.40 0.00 -1.62
H 3.08 0.98 -0.19
H 0.98 -0.71 -2.83
H -1.49 -1.15 -1.81
H 0.38 -2.60 -0.13
H -1.07 -1.97 0.74
H 0.88 -0.21 1.44
H -0.41 1.29 -0.68
H -2.72 0.98 -0.08
H -0.88 1.47 2.31
H -1.36 2.69 1.11
H -2.57 1.98 2.19

Transition state (Å), 33.1 kcal/mol above it:
C 2.54 0.37 -0.58
C 1.30 -0.43 -0.79
C 0.74 -0.87 -1.97
C -0.47 -1.55 -1.67
C -0.40 -2.00 -0.22
C 0.26 -0.72 0.25
C -0.81 0.32 -0.11
C -1.69 0.87 0.97
C -1.00 1.84 1.90
F -2.17 -0.20 1.75
H 3.27 -0.19 0.01
H 3.01 0.62 -1.54
H 2.34 1.30 -0.05
H 1.11 -0.66 -2.96
H -1.11 -1.98 -2.42
H 0.23 -2.90 -0.12
H -1.36 -2.16 0.25
H 0.59 -0.67 1.29
H -0.59 1.01 -0.91
H -2.57 1.34 0.52
H -0.13 1.37 2.36
H -0.66 2.72 1.35
H -1.68 2.16 2.68

Product (Å), at -16.2 kcal/mol:
C 1.75 0.85 -0.60
C 0.55 -0.04 -0.72
C 0.39 -0.83 -1.98
C -0.08 -2.06 -1.75
C -0.29 -2.31 -0.28
C 0.03 -0.97 0.36
C -0.80 0.21 -0.06
C -1.15 1.34 0.86
C -0.25 1.63 2.04
F -2.41 1.03 1.39
H 2.64 0.31 -0.94
H 1.65 1.75 -1.22
H 1.93 1.17 0.42
H 0.63 -0.42 -2.96
H -0.31 -2.79 -2.51
H 0.37 -3.10 0.08
H -1.32 -2.63 -0.06
H 0.48 -0.94 1.34
H -1.64 -0.02 -0.70
H -1.29 2.25 0.28
H -0.08 0.73 2.63
H 0.70 2.04 1.73
H -0.74 2.36 2.68

Bond lengths, start to saddle to product (Å; atoms in order): C4-C7 1.57, 2.46, 2.92; C2-C7 2.36, 2.35, 1.52


C[C@@H]1CC[C@H](F)O[C@H]1C=O → CC(/C=C\O)CCC(=O)F

Reactant (Å):
C 2.00 0.92 -0.56
C 0.60 0.55 -0.11
C 0.56 0.13 1.36
C -0.88 -0.17 1.80
C -1.68 -0.68 0.62
F -2.67 -1.52 1.04
O -0.87 -1.43 -0.24
C 0.03 -0.59 -0.95
C -0.66 -0.11 -2.22
O -0.48 0.98 -2.71
H 2.38 1.77 0.01
H 2.68 0.08 -0.41
H 2.02 1.19 -1.62
H -0.04 1.43 -0.24
H 1.18 -0.76 1.48
H 1.00 0.91 1.98
H -0.90 -0.94 2.57
H -1.36 0.72 2.20
H -2.17 0.13 0.06
H 0.84 -1.26 -1.26
H -1.35 -0.85 -2.67

Transition state (Å), 62.6 kcal/mol above it:
C 2.28 0.66 -0.43
C 0.78 0.51 -0.19
C 0.51 0.17 1.29
C -0.98 0.09 1.65
C -1.66 -0.72 0.56
F -2.90 -1.19 0.85
O -0.90 -1.53 -0.08
C 0.22 -0.50 -1.17
C -0.86 -0.16 -2.00
O -1.70 0.68 -1.49
H 2.69 1.45 0.19
H 2.80 -0.27 -0.19
H 2.48 0.91 -1.47
H 0.29 1.46 -0.40
H 0.98 -0.79 1.51
H 0.99 0.92 1.91
H -1.13 -0.40 2.61
H -1.43 1.09 1.71
H -1.93 0.23 -0.42
H 0.88 -1.30 -1.48
H -1.17 -0.81 -2.81

Product (Å), at -8.7 kcal/mol:
C 2.21 0.83 -0.34
C 0.72 0.61 -0.09
C 0.50 -0.08 1.26
C -0.96 -0.39 1.54
C -1.42 -1.68 0.93
F -2.76 -1.70 0.77
O -0.78 -2.64 0.66
C 0.09 -0.17 -1.21
C -0.93 0.22 -1.98
O -1.59 1.41 -1.92
H 2.66 1.38 0.49
H 2.72 -0.13 -0.42
H 2.38 1.38 -1.26
H 0.24 1.60 -0.02
H 1.07 -1.01 1.28
H 0.90 0.56 2.05
H -1.14 -0.50 2.62
H -1.63 0.40 1.20
H -1.17 1.97 -1.26
H 0.49 -1.16 -1.40
H -1.33 -0.41 -2.75

Bond lengths, start to saddle to product (Å; atoms in order): C5-H19 1.10, 1.38, 4.27; O7-C8 1.43, 1.87, 3.22; O10-H19 3.36, 1.19, 0.96